Lowest calculated barriers found (electronic energies, gas phase; reactants and products apart; machine-learned potential)

Reactant: C[C@]12C=CO[C@H]1[C@H]2Cl
Product: CC1=CC(Cl)OC=C1
Barrier: 13 ± 1 kcal/mol
Reaction energy: -21 ± 1 kcal/mol

Reactant: C[C@]12C=CO[C@H]1[C@H]2Cl
Product: CC(/C=C\Cl)=C/C=O
Barrier: 44 ± 2 kcal/mol
Reaction energy: -10 ± 1 kcal/mol

Reactant: COC1(OC(C)=O)CN1C
Product: C/N=C(\COC(C)=O)OC
Barrier: 45 ± 1 kcal/mol
Reaction energy: -23 ± 1 kcal/mol

Reactant: COC1(OC(C)=O)CN1C
Product: CC(=O)O.COC1=CN1C
Barrier: 51 ± 1 kcal/mol
Reaction energy: 56 ± 1 kcal/mol

Reactant: COC1(OC(C)=O)CN1C
Product: C=NC(C)(OC)OC(C)=O
Barrier: 63 ± 2 kcal/mol
Reaction energy: -18 ± 1 kcal/mol

Reactant: COC1(OC(C)=O)CN1C
Product: CC(=O)OC(=O)CN(C)C
Barrier: 69 ± 1 kcal/mol
Reaction energy: -33 ± 1 kcal/mol

Reactant: COC1(OC(C)=O)CN1C
Product: C=C(O)OC1(OC)CN1C
Barrier: 74 ± 1 kcal/mol
Reaction energy: 25 ± 1 kcal/mol

Reactant: COC1(OC(C)=O)CN1C
Product: CO[C@]12CN1C[C@@](C)(O)O2
Barrier: 86 ± 1 kcal/mol
Reaction energy: 3 ± 1 kcal/mol

Reactant: CC(=O)N(C)O.Clc1ccco1
Product: CN(O)[C@]1(C)O[C@@]2(Cl)C=C[C@@H]1O2
Barrier: 40 ± 1 kcal/mol
Reaction energy: 17 ± 1 kcal/mol

Reactant: CC(=O)N(C)O.Clc1ccco1
Product: CC(=O)N(C)OC1(Cl)CC=CO1
Barrier: 50 ± 1 kcal/mol
Reaction energy: -7 ± 1 kcal/mol

Reactant: CC(=O)N(C)O.Clc1ccco1
Product: C=C(O[C@H]1C=CO[C@@H]1Cl)N(C)O
Barrier: 57 ± 1 kcal/mol
Reaction energy: 24 ± 1 kcal/mol

Reactant: BCCC(C=O)C(=C=O)NO
Product: BCCC1=COC(=O)C1NO
Barrier: 30 ± 1 kcal/mol
Reaction energy: -28 ± 1 kcal/mol

Reactant: BCCC(C=O)C(=C=O)NO
Product: BCC[C@H]1/C(=N/O)C(=O)[C@H]1O
Barrier: 37 ± 1 kcal/mol
Reaction energy: -7 ± 1 kcal/mol

Reactant: BCCC(C=O)C(=C=O)NO
Product: BCCC(C=O)/C(C=O)=N\O
Barrier: 54 ± 1 kcal/mol
Reaction energy: -21 ± 1 kcal/mol

Reactant: BCCC(C=O)C(=C=O)NO
Product: BCC/C(=C\O)C(=C=O)NO
Barrier: 71 ± 1 kcal/mol
Reaction energy: 5 ± 1 kcal/mol

Reactant: C=C=C(S)OC
Product: C=CC(=S)OC
Barrier: 38 ± 1 kcal/mol
Reaction energy: -32 ± 1 kcal/mol

Reactant: C=C=C(S)OC
Product: C=C=C=S.CO
Barrier: 40 ± 1 kcal/mol
Reaction energy: 15 ± 1 kcal/mol

Reactant: C=C=C(S)OC
Product: COC1=C(C)S1
Barrier: 50 ± 1 kcal/mol
Reaction energy: 11 ± 1 kcal/mol

Reactant: C=C=C(S)OC
Product: C=O.CC#CS
Barrier: 52 ± 1 kcal/mol
Reaction energy: 8 ± 1 kcal/mol

Reactant: C=C=C(S)OC
Product: C#CC(=S)OC.[H][H]
Barrier: 58 ± 1 kcal/mol
Reaction energy: 22 ± 1 kcal/mol

Reactant: N[C@]12C[C@H]1CCCN2
Product: CC1CCCNC1=N
Barrier: 44 ± 1 kcal/mol
Reaction energy: -25 ± 1 kcal/mol

Reactant: N[C@]12C[C@H]1CCCN2
Product: CC1CCCN=C1N
Barrier: 65 ± 1 kcal/mol
Reaction energy: -25 ± 1 kcal/mol

Reactant: BN[C@]1(C)[C@@H]2O[C@@]21C=O
Product: BN/C(C)=C/C(=O)C=O
Barrier: 24 ± 1 kcal/mol
Reaction energy: -58 ± 1 kcal/mol

Reactant: BN[C@]1(C)[C@@H]2O[C@@]21C=O
Product: BNC(C)=C(C=O)C=O
Barrier: 25 ± 1 kcal/mol
Reaction energy: -55 ± 1 kcal/mol

Reactant: BN[C@]1(C)[C@@H]2O[C@@]21C=O
Product: BN/C(C)=C\C(=O)C=O
Barrier: 34 ± 2 kcal/mol
Reaction energy: -62 ± 1 kcal/mol

Reactant: BN[C@]1(C)[C@@H]2O[C@@]21C=O
Product: C[C@@]12NBO[C@@H]1[C@H]2C=O
Barrier: 50 ± 1 kcal/mol
Reaction energy: -85 ± 1 kcal/mol

Reactant: CNC1CCP(Cl)CS1
Product: C/N=C/CCP(Cl)CS
Barrier: 42 ± 1 kcal/mol
Reaction energy: 15 ± 1 kcal/mol

Reactant: CNC1CCP(Cl)CS1
Product: CNCCCP(Cl)C=S
Barrier: 49 ± 1 kcal/mol
Reaction energy: 24 ± 1 kcal/mol

Reactant: CNC1CCP(Cl)CS1
Product: CNC1CC=PCS1.Cl
Barrier: 64 ± 1 kcal/mol
Reaction energy: 42 ± 1 kcal/mol

Reactant: CNC1CCP(Cl)CS1
Product: C[NH+]1CP(Cl)CCC1[S-]
Barrier: 67 ± 1 kcal/mol
Reaction energy: 25 ± 1 kcal/mol

Reactant: CNC1CCP(Cl)CS1
Product: C[NH2+][C-]1CCP(Cl)CS1
Barrier: 83 ± 1 kcal/mol
Reaction energy: 58 ± 1 kcal/mol